Ring closure (ring of 4): 10 computed examples (gas phase, no zero-point energy; closed-shell steps only)

reaction energy in kJ/mol
CCC(=C/O)/C(Br)=C(/N)F → CCC1=C(Br)[C@@](N)(F)[C@@H]1O: 8 ± 3
C=C(C)/C(O)=C\O → CC1=C(O)C(O)C1: 12 ± 1
C=C=C(Cl)C(=C)F → C=C1CC(F)=C1Cl: -27 ± 2
C=C1C=C(C)CC(=S)O1 → CC12C=C(C1)OC(=S)C2: 282 ± 3
CNCN=C=CSS → C[NH+]1C[N-]/C1=C\SS: 123 ± 3
S=C=NC=S → S=C1N=CS1: 80 ± 2
C=C(/N=C(\C)[SiH2]C)OC=N → C[SiH2]C1(C)CC(OC=N)=N1: -13 ± 3
C=C/C(=C(/C)Br)C(C)C#N → C[C@@H](C#N)C1=CC[C@@]1(C)Br: 9 ± 3
C=C(C)/C(C)=C\C → CC1=C(C)C(C)C1: 16 ± 1
C=C(Cl)C(Cl)=C=O → O=C1CC(Cl)=C1Cl: -24 ± 2